Isomers, calculated energies in kJ/mol (gas phase, electronic energies; best shapes found; machine-learned potential, ±3 kJ/mol)

C#[N+][BH-](C)C/N=C(\C)N  0
C=NN(CBC)C(C)=N  100
C=NN(CBC)C(=C)N  133